Isomers by computed energy, kcal/mol (gas phase, no zero-point energy; best shapes found)

C#CCC(=C)CC1O[B-]1(O)O  0.0
C#CCC(=C)C[CH-]OB(O)O  22.6 ± 0.8
C#CCC(=[CH-])CC(O)B(O)O  34.8 ± 0.8

C=NC(C)(O)C=O  0.0
CC1=CONCO1  37.6 ± 0.5
C=NO/C=C(/C)O  39.4 ± 0.5

C=CC(N)C(=O)C(=O)O  0.0
N/C=C/[C@H]1O[C@@]1(O)C=O  29.0 ± 0.6
N/C=C/COC(O)=C=O  47.2 ± 0.6

CC#CC1=C(C)C1C=O  0.0
C=C1C(=C=CC)C1C=O  4.2 ± 0.4
CC1=C=C2[C@H]3[C@@H](O1)[C@@]23C  55.5 ± 0.4

O=CC1PCN1C(F)=S  0.0
O=C=CPC/N=C(/F)S  2.0 ± 0.6
O=C/C=P\C/N=C(/F)S  9.3 ± 0.6
O/C=C\N(C=P)C(F)=S  9.9 ± 0.6
O=C[C@H]1PCN2S[C@@]12F  10.3 ± 0.6
F/C1=N/CP/C=C\OS1  17.9 ± 0.6

CCN1C(=O)CC/C1=C\N  0.0
CC[N+]1=C(CN)CC=C1[O-]  34.0 ± 0.7
CCN1C([O-])=CCC1C=[NH2+]  57.1 ± 2.1
CCN1[C@@]2(C=N)CC[C@@]12O  64.1 ± 0.7

CC1NCP(C)N=C1Cl  0.0
C=P1(C)N=C(Cl)C(C)N1  5.4 ± 0.6
C=C/C(Cl)=N\P(C)CN  16.0 ± 0.6
C=NC(C)/C(Cl)=N\PC  22.2 ± 0.6
C=N[C@H](C)[C@H](Cl)/N=P/C  28.0 ± 0.6
C=PCNC(C)C(=N)Cl  31.4 ± 0.6

CN1[SiH2]N=CC1CC=O  0.0
CN1[SiH2][C@H]2N=C(O)C[C@H]21  5.4 ± 0.6
C[N+](=[SiH-])C1CNC(=O)C1  8.4 ± 0.6
CN([SiH3])C1=CN=C(O)C1  9.8 ± 0.6
CN([SiH3])C1C=NC(=O)C1  10.3 ± 0.6
CN([SiH3])C(C=N)C=C=O  35.7 ± 0.6
C=[N+]([SiH3])C1CN=C([O-])C1  53.3 ± 0.7

C[C@H]1C(=O)[C@H](CO)S[C@H]1C  0.0
CC1=C(O)[C@H](CO)S[C@H]1C  6.2 ± 0.7
C[C@@H]1S[C@H]2CO[C@@]2(O)[C@@H]1C  12.8 ± 0.7
C=C[C@@H](C)C(=O)[C@@H](S)CO  18.4 ± 0.7

OC[C@H](Br)[C@@H]1C=C[C@H](Cl)O1  0.0
O=C(C/C=C/Cl)C(Br)CO  0.9 ± 0.7
OC/C(Br)=C(\O)C/C=C/Cl  10.9 ± 0.7
O[C@]1(C/C=C/Cl)OC[C@@H]1Br  13.7 ± 0.7
O[C@]1(C/C=C/Cl)OC[C@H]1Br  14.8 ± 0.7